Easiest reactions found, calculated (gas phase, no zero-point energy; reactants and products apart; closed-shell steps only; machine-learned potential)

**C[C@H]1CC[C@]12OCO[C@H]2C**
1. C=COCO/C(=C\C)CC; Ea = 359 ± 9 kJ/mol, ΔE = +69 ± 2 kJ/mol
2. C[C@H]1CC[C@H]1[C@H](C)OC=O; Ea = 370 ± 9 kJ/mol, ΔE = -59 ± 2 kJ/mol
3. CCOCOC1=CCC1C; Ea = 459 ± 2 kJ/mol, ΔE = +94 ± 2 kJ/mol

---

**NC(=O)P1CC1.OC(S)(Cl)C=S**
1. [NH2+]=C(O[C@H]([S-])[C@](O)(S)Cl)P1CC1; Ea = 50 ± 4 kJ/mol, ΔE = +33 ± 4 kJ/mol

---

**NC[C@](F)(ON=S)[C@@H](O)F**
1. [O-][C@@](F)(C[NH2+]N=S)[C@@H](O)F; Ea = 124 ± 3 kJ/mol, ΔE = +119 ± 3 kJ/mol
2. N#SO[C@@H](F)[C@](O)(F)CN; Ea = 175 ± 3 kJ/mol, ΔE = -96 ± 3 kJ/mol
3. O[C@@H](F)[C@]1(F)CNSNO1; Ea = 192 ± 3 kJ/mol, ΔE = -30 ± 3 kJ/mol
4. NC[C@](F)(SN=O)[C@@H](O)F; Ea = 207 ± 3 kJ/mol, ΔE = -18 ± 3 kJ/mol
5. NC[C@@](O)(F)[C@H](F)ON=S; Ea = 220 ± 3 kJ/mol, ΔE = -5 ± 3 kJ/mol
6. F.NCC(F)(C=O)ON=S; Ea = 233 ± 3 kJ/mol, ΔE = +69 ± 3 kJ/mol
7. N/C=C(\F)C(O)F.O=NS; Ea = 240 ± 3 kJ/mol, ΔE = +77 ± 3 kJ/mol

---

**CC1=NN(SCCl)SC1**
1. CC1CSN=N1.S=CCl; Ea = 161 ± 3 kJ/mol, ΔE = +30 ± 3 kJ/mol
2. C=S.CC1(Cl)CSN=N1; Ea = 187 ± 3 kJ/mol, ΔE = +47 ± 3 kJ/mol
3. CC(C=S)/N=N/SCCl; Ea = 234 ± 3 kJ/mol, ΔE = +43 ± 3 kJ/mol
4. CC(=C/S)/N=N/SCCl; Ea = 235 ± 3 kJ/mol, ΔE = +13 ± 3 kJ/mol